Calculated barriers (gas phase, electronic energies; machine-learned potential, ±3 kJ/mol)

reactant: CC/C=C/[Si]1(C)NC/C1=N/O
product: CC/C=C/[Si](C)(O)NCC#N
barrier: 134 kJ/mol

reactant: CC/C=C/[Si]1(C)NC/C1=N/O
product: CC/C=C/[Si@@]1(C)NC[C@H]1N=O
barrier: 258 kJ/mol